Addition, calculated (electronic energies, gas phase; relative to separate molecules; closed-shell steps only; machine-learned potential)

(reaction energy, barrier; kcal/mol)
C=C(S)N(C)O.ClC1N=CCO1>>CN(O)C(=S)C[C@@H]1CO[C@@H](Cl)N1  -41 ± 1  12 ± 1
BC1C=NC1.C1=C2COC2N1>>B[C@@H]1C=N[C@H]1[C@@H]1N[C@H]2OC[C@@H]12  -59 ± 1  16 ± 1
CC(=N)/C=N/O.NC1=NS1>>C/C(=C\[N-]O)NC1(N)N=[S+]1  +14 ± 2  17 ± 1
CC(O)PN.O=CSC#CF>>CC(O)P[NH2+]/C(F)=[C-]/SC=O  -1 ± 1  20 ± 1
CC1=CCBO1.OCN=S>>CC1(S/N=C\O)CCBO1  -48 ± 2  23 ± 2
C=CN/N=C\O.Clc1nnn[nH]1>>C=CNN(C=O)C1(Cl)NN=NN1  -11 ± 1  24 ± 1
CC1=NCON1.FC1(C=S)C=C1>>CC1=NOCN1[C@@H]1C[C@]1(F)C=S  -43 ± 1  32 ± 1
BrCC1C=CN1.N=C1NNCO1>>N=C1OCNN1[C@@H]1C[C@H](CBr)N1  -27 ± 1  32 ± 1
C=C(F)CC=O.CC1C=C1CS>>C[C@@H]1/C(=C/S)[C@@H]1[C@@](C)(F)CC=O  -42 ± 1  35 ± 1
O=C(CP)CCl.O=C1CPC1F>>O[C@@](CP)(CCl)OC1=CP[C@H]1F  +2 ± 1  36 ± 1
CC1=NC/1=N/CF.S=C1CC=C1S>>C[C@@H]1/C(=N\CF)N1[C@]1(S)C=CC1=S  -17 ± 1  38 ± 1
SC1=NCCS1.SC=C1COC1>>S[C@@H](C1=COC1)[C@@]1(S)NCCS1  -11 ± 1  41 ± 1
C=C=CC(=S)Br.CC(=O)ONS>>CC(O)(CC#CC(=S)Br)ONS  +3 ± 1  44 ± 1
C#CC(S)C=N.OOCP>>C=C(OOCP)C(S)C=N  -36 ± 1  49 ± 1
CCCC1NS1.NCC#CS>>CCCC1SN1/C(S)=C/CN  -36 ± 1  64 ± 1